Calculated barriers (gas phase, electronic energies; ±2 kJ/mol)

Reactant: O=C(O)C(=O)OCS
Product: C=S.O=C(O)C(=O)O
Barrier: 133 kJ/mol

Reactant: O=C(O)C(=O)OCS
Product: O=C1OCSC1(O)O
Barrier: 198 kJ/mol

Reactant: O=C(O)C(=O)OCS
Product: O=C(O)C1(O)OCS1
Barrier: 222 kJ/mol

Reactant: O=C(O)C(=O)OCS
Product: O.O=C1OCSC1=O
Barrier: 224 kJ/mol

Reactant: O=C(O)C(=O)OCS
Product: C=O.O=C(O)C(=O)S
Barrier: 249 kJ/mol